Computed reactions, easiest found (electronic energies, gas phase; reactants and products apart; ±0.7 kcal/mol)

{"reactant": "CCN(N)C(C)(C)C=N", "reactions_kcal_mol": [{"product": "CC(C)=CN.CCN=N", "barrier": 47.6, "reaction_energy": 13.5}, {"product": "CCN=C(C)C.N=CN", "barrier": 63.5, "reaction_energy": -16.4}, {"product": "CC[NH+](N)C(C)(C)[C-]=N", "barrier": 68.7, "reaction_energy": 68.2, "type": "[1,3] hydrogen shift"}, {"product": "CC(C)=C=N.CCNN", "barrier": 82.3, "reaction_energy": 26.4}]}

* * *

{"reactant": "C=NC(C)(S)Br.COCP1CO1", "reactions_kcal_mol": [{"product": "C=NC(C)(Br)SP(COC)OC", "barrier": 43.2, "reaction_energy": -40.2}, {"product": "C=NC(C)(Br)SCOPCOC", "barrier": 62.9, "reaction_energy": -23.5}]}

* * *

{"reactant": "C[C@@]1([SiH3])C=CO[C@@]1(O)CO", "reactions_kcal_mol": [{"product": "Cc1ccoc1CO.O[SiH3]", "barrier": 34.0, "reaction_energy": -17.1}, {"product": "CC([SiH3])(CC=O)C(=O)CO", "barrier": 40.1, "reaction_energy": -4.2}, {"product": "CC([SiH3])(/C=C\\O)C(=O)CO", "barrier": 43.6, "reaction_energy": 1.6}, {"product": "C[C@@]1([SiH3])C[C@H]2OC[C@]1(O)O2", "barrier": 56.4, "reaction_energy": -2.8}]}

* * *

{"reactant": "CCC(OC(C)=O)[Si](C)(C)C", "reactions_kcal_mol": [{"product": "C/C=C\\[Si](C)(C)C.CC(=O)O", "barrier": 50.2, "reaction_energy": 12.9, "type": "loss of acetic acid"}, {"product": "C=C(O)OC(CC)[Si](C)(C)C", "barrier": 73.0, "reaction_energy": 29.4, "type": "[1,3] hydrogen shift"}, {"product": "C=C=O.CCC(O)[Si](C)(C)C", "barrier": 77.9, "reaction_energy": 42.0, "type": "loss of ketene"}, {"product": "CCC(C)=O.C[Si](C)(C)C=O", "barrier": 96.4, "reaction_energy": 31.2}]}